Computed reactant, transition state and product (gas phase, electronic energies; ±0.8 kcal/mol)

O=S(=O)(Cl)Cc1ccc(Cl)cc1 → C=C1C=CC(Cl)(Cl)C=C1.O=S=O (loss of sulfur dioxide)

18
reactant, positions in Å
C 0.207 -1.151 1.362
S -0.607 -0.278 2.691
O -1.913 0.110 2.288
O -0.385 -0.993 3.899
Cl 0.519 1.417 2.782
C 0.161 -0.442 0.047
C 1.300 0.191 -0.446
C 1.273 0.848 -1.669
C 0.091 0.870 -2.395
Cl 0.047 1.682 -3.921
C -1.058 0.249 -1.921
C -1.017 -0.406 -0.698
H -0.338 -2.098 1.345
H 1.220 -1.334 1.713
H 2.217 0.172 0.129
H 2.155 1.335 -2.058
H -1.967 0.282 -2.502
H -1.910 -0.880 -0.316

18
transition state, 51 kcal/mol above the reactant
C 0.407 -1.999 0.942
S -0.842 0.561 2.654
O -1.989 -0.010 1.980
O -1.119 1.452 3.743
Cl 0.021 2.192 0.876
C 0.345 -1.107 -0.084
C 1.537 -0.465 -0.561
C 1.451 0.610 -1.387
C 0.167 1.074 -1.756
Cl 0.060 2.429 -2.766
C -1.014 0.370 -1.443
C -0.929 -0.701 -0.610
H -0.495 -2.427 1.356
H 1.356 -2.275 1.383
H 2.496 -0.810 -0.201
H 2.321 1.156 -1.716
H -1.961 0.742 -1.803
H -1.817 -1.215 -0.276

18
product, 27 kcal/mol relative to the reactant
C 0.383 -2.512 0.337
S -0.763 0.694 2.648
O -1.980 -0.056 2.556
O -0.708 1.817 3.532
Cl -0.162 2.892 -0.114
C 0.305 -1.268 -0.174
C 1.483 -0.426 -0.319
C 1.411 0.830 -0.778
C 0.119 1.450 -1.169
Cl 0.244 2.051 -2.858
C -1.064 0.557 -1.058
C -0.966 -0.694 -0.590
H -0.501 -3.123 0.450
H 1.331 -2.929 0.646
H 2.442 -0.840 -0.040
H 2.288 1.454 -0.880
H -2.011 0.983 -1.358
H -1.854 -1.304 -0.500

Bond lengths, start to saddle to product (Å; atoms in order): C1–S2 1.79, 3.32, 4.11; S2–Cl5 2.04, 2.56, 3.58; Cl5–C9 5.22, 2.86, 1.81